[R]c1ccccn1 with hydrogen bromide (addition): computed barriers against R (electronic energies, gas phase; relative to separate molecules; lowest routes found; ±0.7 kcal/mol)

R = chloro: Br.Clc1ccccn1 → ClC1=CC=CC(Br)N1

R,barrier / kcal/mol,reaction energy / kcal/mol
cyano,11.1,3.3
chloro,9.3,5.0
acetoxy,8.1,6.2
bromo,9.0,4.7
trifluoromethyl,10.3,3.9